[R]NC(N)=O (loss of ammonia): computed barriers for 38 substituents R (gas phase, electronic energies; products apart; closed-shell steps only; lowest routes found)

R = 2-oxopropyl: CC(=O)CNC(N)=O → CC(=O)CN=C=O.N

barrier, reaction energy (kJ/mol)
R = silyl, 216 ± 1, 52 ± 1
R = carboxymethyl, 221 ± 2, 97 ± 2
R = 4-(trifluoromethyl)phenyl, 195 ± 4, 95 ± 4
R = mercapto, 216 ± 1, 110 ± 1
R = phenyl, 197 ± 3, 83 ± 3
R = methylsulfinyl, 198 ± 2, 78 ± 2
R = 2-furyl, 211 ± 3, 90 ± 3
R = isopropenyl, 203 ± 2, 84 ± 2
R = propargyl, 210 ± 2, 94 ± 2
R = 2-oxopropyl, 220 ± 2, 96 ± 2
R = 4-pyridyl, 197 ± 3, 97 ± 3
R = 4-methoxyphenyl, 196 ± 4, 82 ± 4
R = methylthio, 219 ± 2, 109 ± 2
R = benzyl, 212 ± 3, 94 ± 3
R = trimethylsilyl, 218 ± 2, 46 ± 2
R = allyl, 213 ± 2, 92 ± 2
R = cyclobutyl, 210 ± 2, 87 ± 2
R = dimethylphosphino, 214 ± 2, 68 ± 2
R = acetyl, 248 ± 2, 126 ± 2
R = 4-fluorophenyl, 195 ± 3, 90 ± 3
R = dihydroxyboryl, 237 ± 2, 99 ± 2
R = cyclopropyl, 217 ± 2, 96 ± 2
R = aminomethyl, 224 ± 2, 95 ± 2
R = isopropyl, 211 ± 2, 87 ± 2
R = ethyl, 212 ± 2, 89 ± 2
R = methoxycarbonyl, 244 ± 2, 131 ± 2
R = fluoromethyl, 216 ± 2, 104 ± 2
R = tert-butyl, 206 ± 2, 80 ± 2
R = oxiranyl, 208 ± 2, 94 ± 2
R = 4-aminophenyl, 200 ± 3, 89 ± 3
R = 4-methylphenyl, 198 ± 3, 89 ± 3
R = methoxymethyl, 217 ± 2, 98 ± 2
R = 4-chlorophenyl, 195 ± 3, 92 ± 3
R = methyl, 210 ± 1, 89 ± 1
R = dimethylamino, 222 ± 2, 129 ± 2
R = formyl, 248 ± 2, 132 ± 2
R = vinyl, 207 ± 2, 95 ± 2
R = 2-hydroxyethyl, 220 ± 2, 96 ± 2